Isomers by computed energy, eV (gas phase, no zero-point energy; best shapes found; ±0.03 eV)

O[C@@]1(F)OCS[C@@]1(Cl)Br < O=C(F)C(Cl)(Br)SCO < [O-]/C(F)=C(\Br)[S+](Cl)CO
0.00, 0.13, 0.88

---

O=CCCCc1ccco1 < C1=COC2(CC=CO2)CC1 < O=C[C@@H]1CC[C@@]12C=CCO2 < O=CCCC=C=C/C=C\O < O=C1CCC[C@@H]2C=C[C@@H]1O2
0.00, 0.25, 0.99, 1.60, 2.22

---

COC(=O)C(O)=C(N)N < COC(=O)C(O)C(=N)N < CO[C@@]1(O)NC(=N)[C@H]1O
0.00, 0.05, 1.36

---

C=CC(=O)C(C)(O)/C=N/N < C[C@@H]1C(=O)[C@@]2(C)O[C@H]2N1N < C[C@]12O[C@H]1NNCCC2=O < C=CC(=O)C(=C)C(O)NN < C=CC(=O)[C@@]1(C)O[C@H]1NN < C=CC(=O)C1(C)O[C-]1N[NH3+]
0.00, 0.16, 0.24, 0.46, 0.97, 3.81